Calculated reactions, lowest barriers found (electronic energies, gas phase; products apart; machine-learned potential)

C=C1CO[C@@H]2S[C@]12C
* C=C1COC(S)=C1C, barrier 45.5 ± 2.1 kcal/mol, ΔE -3.5 ± 0.6 kcal/mol
* C=C1COC(C)C1=S, barrier 51.7 ± 0.6 kcal/mol, ΔE -1.0 ± 0.6 kcal/mol
* C=C1COC(S)C1=C, barrier 56.9 ± 2.1 kcal/mol, ΔE 5.8 ± 0.6 kcal/mol
* C=C1COC1C(C)=S, barrier 67.9 ± 0.6 kcal/mol, ΔE 23.0 ± 0.6 kcal/mol
* C=C1COSC=C1C, barrier 77.2 ± 2.1 kcal/mol, ΔE 7.0 ± 0.6 kcal/mol
* C=C1COCSC1=C, barrier 86.0 ± 2.1 kcal/mol, ΔE 7.3 ± 0.6 kcal/mol

N=CC1(S)NO1
* N=CC(=S)NO, barrier 38.6 ± 0.4 kcal/mol, ΔE -25.6 ± 0.4 kcal/mol
* N[C@@H]1S[C@]12NO2, barrier 61.8 ± 0.4 kcal/mol, ΔE 6.3 ± 0.4 kcal/mol

C#C[SiH2]S[SiH3]
* C#C[SiH]=S.[SiH4], barrier 47.1 ± 0.4 kcal/mol, ΔE 40.6 ± 0.4 kcal/mol
* C#C[SiH3].[SiH2]=S, barrier 49.2 ± 0.3 kcal/mol, ΔE 42.5 ± 0.4 kcal/mol
* C=C=[SiH]S[SiH3], barrier 60.2 ± 0.3 kcal/mol, ΔE 21.9 ± 0.3 kcal/mol

C[C@@]1(N)SC[C@H](S)S1
* CC(N)(S)SCC=S, barrier 43.6 ± 0.6 kcal/mol, ΔE 18.5 ± 0.6 kcal/mol
* CSC(C)(N)SC=S, barrier 80.5 ± 0.6 kcal/mol, ΔE 14.2 ± 0.6 kcal/mol